Partners for COC(=O)/C=C/[Si](C)(C)C: lowest computed barriers found (gas phase, electronic energies; reactants and products apart; ±3 kJ/mol)

| partner | products | barrier (kJ/mol) | reaction energy (kJ/mol) |
|---|---|---|---|
| methyl azide | COC(=O)[C@@H]1[C@@H]([Si](C)(C)C)N=NN1C | 60 | -107 |
| hydrogen chloride | COC(O)(Cl)/C=C/[Si](C)(C)C | 81 | 30 |
| vinyl alcohol | COC(=O)CC(CC=O)[Si](C)(C)C | 94 | -127 |
| hydrogen fluoride | CO/C(O)=C/C(F)[Si](C)(C)C | 114 | 66 |
| hydrogen bromide | COC(=O)CC(Br)[Si](C)(C)C | 132 | -86 |
| silane | CO/C(=C/C[Si](C)(C)C)O[SiH3] | 134 | -114 |
| boron trifluoride | C=[O+][B-](F)(F)F.C[Si](C)(C)CC=C=O | 161 | 116 |
| methanethiol | CO.CSC(=O)/C=C/[Si](C)(C)C | 180 | 20 |